[3+2] cycloaddition: 5 computed examples (electronic energies, gas phase; relative to separate molecules; ±0.8 kcal/mol)

(barrier, reaction energy; kcal/mol)
C=NC#CNC.OC1O/C1=C/Cl | CN[C]C1=NC[C@@]2(O[C@H]2O)[C@@H]1Cl | 20.2 | -51.9
CNC(Cl)N=O.C[SiH2]/C=N\P | CN[C@@H](Cl)N1O[PH2]=N[C@@H]1[SiH2]C | 9.8 | -33.8
C=C=Cc1ccco1.[CH2-][N+](C)=O | CN1C/C(=C/c2ccco2)CO1 | 10.8 | -45.4
C=C=Cc1ccco1.[CH2-][N+](C)=O | CN1CC/C(=C\c2ccco2)O1 | 11.4 | -50.6
C/C=C(\O)S.C=C=C1SB1S | C=C1C2=[B-](S)[S+]2C(C)C1(O)S | 23.7 | -11.7